Addition, calculated barrier (gas phase, no zero-point energy; relative to separate molecules; closed-shell steps only; machine-learned potential, ±0.8 kcal/mol)

(barrier; kcal/mol)
BrSC1CN1.NN=C=C=O | N/N=C/C(=O)N1CC1SBr | 21.6
C1=CC2=CN2C1.C=C(N)N | N=C(N)CC1CCN2C=C12 | 33.4
C1=CNOCC1.CPC=C=O | CPCC(=O)C1C=NOCC1 | 34.3
NN/C(F)=C/S.O=CO | NN[C@@H](F)[C@H](S)OC=O | 43.0
CNC1=C(F)C1.CSC1SN1O | CN[C@@H]1C[C@@]1(F)ON1S[C@@H]1SC | 49.2
CS(=O)CC(=O)F.[CH2-][S+](C)C | [CH2-][S+](C)CC(O)(F)CS(C)=O | 82.0